Isomers, calculated energies in kJ/mol (gas phase, electronic energies; best shapes found; ±1.8 kJ/mol)

C/C(O)=C\C=N  0
C=C(O)/C=C\N  9
C=C(O)/C=C/N  12
CC(N)C=C=O  17
C=C(O)CC=N  18
NC1C=C(O)C1  71
NC1(O)C=CC1  73